[3,3] sigmatropic shift: 12 computed examples (gas phase, no zero-point energy; closed-shell steps only; from a machine-learned potential)

barrier, reaction energy in kJ/mol
C=C1OC(OC)=NC(F)(P)S1>>COC1(/N=C(/F)P)CC(=S)O1  206 ± 3  28 ± 3
C=C(O)OC(C)C(C)=N>>C/C=C(\C)NCC(=O)O  156 ± 3  -93 ± 3
C=C(C)C(C)(CC)OC=O>>CC/C(C)=C(/C)COC=O  171 ± 2  5 ± 2
C#C[C@]1(C)N[C@@H]([SiH3])[C@@H]1C=C>>CC1=C=CC/C=C/C([SiH3])N1  138 ± 3  -2 ± 3
C=NOC(N)(N=N)SC>>CS/C(N)=N/NCN=O  143 ± 3  -11 ± 3
C/N=C(\C=C\OC)OC#CBr>>CN=C=CC(OC)C(Br)=C=O  124 ± 3  -95 ± 3
C/N=C(/OC=C=O)C(=N)N>>CN=C=C(N)NC(=O)C=O  213 ± 3  -37 ± 3
C=C1CCC(C)=C=CO1>>C#CC1(C)CCC(=O)C1  138 ± 2  -128 ± 2
C=C1CC=NNC1C>>CC=C1CC(N=N)C1  290 ± 3  104 ± 2
C#CC(=S)C1C=COC1=C>>C=C1C=CC(C=C=C=S)O1  164 ± 4  -20 ± 3
CC(C)=NC(CN)OC#CBr>>CC(C)(/N=C\CN)C(Br)=C=O  96 ± 3  -132 ± 3
C=C(CS)NS/C(C)=N/CN>>CC(=S)N(CN)CC(=N)CS  174 ± 3  -85 ± 3